Computed reactions, easiest found (electronic energies, gas phase; reactants and products apart; closed-shell steps only)

Reactions of OC/C=C/CO.OC1N=CSN1

| product | barrier (kcal/mol) | reaction energy (kcal/mol) |
|---|---|---|
| OCC[C@@H](CO)[C@H]1N=C(O)NS1 | 39.9 ± 0.8 | -32.0 ± 0.8 |
| OC/C=C/CO[C@@H]1N[C@@H](O)NS1 | 42.5 ± 0.8 | -9.0 ± 0.8 |


Reactions of CCO.COC(=O)OCCC(=O)O

| product | barrier (kcal/mol) | reaction energy (kcal/mol) |
|---|---|---|
| CCOC(O)(O)CCOC(=O)OC | 39.8 ± 0.5 | -1.4 ± 0.5 |


Reactions of C=C[C@@H]1N=N[C@H]1NO

| product | barrier (kcal/mol) | reaction energy (kcal/mol) |
|---|---|---|
| C=C/C=N/N=C/NO | 22.8 ± 0.6 | -20.9 ± 0.6 |
| C=C/C=C/NO.N#N | 24.4 ± 2.1 | -61.3 ± 0.6 |
| C=C[C@@H]1[NH+]=N[C@H]1N[O-] | 52.8 ± 0.6 | 29.2 ± 0.6 |
| C=CC1N=NC1=N.O | 60.0 ± 0.6 | -26.7 ± 0.6 |


Reactions of C=CN(C)C.COC(=O)OC

| product | barrier (kcal/mol) | reaction energy (kcal/mol) |
|---|---|---|
| CCC(OC(=O)OC)N(C)C | 66.5 ± 0.8 | -27.7 ± 0.8 |
| COC(=O)OCC[CH-][NH+](C)C | 75.8 ± 0.8 | 35.3 ± 0.8 |